Isomers, calculated energies in kJ/mol (electronic energies, gas phase; best shapes found; ±2 kJ/mol)

CC(Cl)(C=N)CN=O < CC1(Cl)C=NONC1 < CC1(Cl)[C]NONC1
0, 39, 187